Calculated relative energies of isomers, kcal/mol (gas phase, no zero-point energy; best shapes found; machine-learned potential, ±0.5 kcal/mol)

| isomer | energy |
|---|---|
| CC1[BH-]2COC(=N)[O+]21 | 0.0 |
| CC1BCOC(=N)O1 | 0.5 |
| CC1[OH+][BH-]1COC#N | 11.9 |
| CC(BCO)OC#N | 15.7 |
| N=C1OC[BH2-]CC=[O+]1 | 22.1 |

| isomer | energy |
|---|---|
| CC/C=C/OBCl | 0.0 |
| BO/C=C(\Cl)CC | 35.8 |
| BO/C(Cl)=C/CC | 37.8 |

| isomer | energy |
|---|---|
| C[C@@H]1S[C@@H](S)OC1=O | 0.0 |
| O=C1O[C@@H](S)C[C@@H]1S | 1.4 |
| CC(S)C(=O)SC=O | 7.4 |
| CC(S)C(=O)OC=S | 11.1 |
| C[C@@H]1S[C@@]1(O)OC=S | 25.6 |
| C/C(S)=C(\O)OC=S | 29.0 |

| isomer | energy |
|---|---|
| CC1(O)CCCNC1 | 0.0 |
| C[C@@H](O)[C@H]1CCCN1 | 5.7 |
| CCCNCC(C)=O | 10.8 |
| CNCCCC(C)=O | 11.6 |

| isomer | energy |
|---|---|
| C=C1CN=CC1[SiH3] | 0.0 |
| [SiH3][C@@]12C=NC[C@@H]1C2 | 5.1 |
| C[C@@]12CN=C[C@@H]1[SiH2]2 | 7.6 |
| C=C1C[NH+]=CC1[SiH2-] | 31.2 |
| C=C1CN[C]C1[SiH3] | 31.5 |

| isomer | energy |
|---|---|
| P=C/C=C/Br | 0.0 |
| Br[C@@H]1[C@H]2CP12 | 0.3 |
| BrC1C=CP1 | 1.1 |
| Br[C@@H]1[C@H]2P[C@@H]12 | 17.3 |

| isomer | energy |
|---|---|
| C=C(N)OC[SiH2]F | 0.0 |
| N[C@@H]1C[SiH2][C@H](F)O1 | 23.8 |
| CC(=N)OC(F)[SiH3] | 35.7 |
| C=C(N)OC(F)[SiH3] | 45.9 |

| isomer | energy |
|---|---|
| C=C(CO)c1ccco1 | 0.0 |
| C=C1CC(CC=O)C1=O | 10.5 |
| C=C(C#CCC=O)CO | 33.1 |
| C=C1COC2CC=C1O2 | 41.3 |
| CC1=C2C=CC(OC1)O2 | 48.3 |
| C=C1CO[C@@H]2C[C@H]1[C]O2 | 50.3 |

| isomer | energy |
|---|---|
| C=C1N=C(Br)C1Cl | 0.0 |
| C=C=N/C(Br)=C/Cl | 6.3 |
| C#CC(Cl)C(=N)Br | 6.9 |
| CC1=NC(Br)=C1Cl | 26.9 |
| ClCC1=NC(Br)=C1 | 31.5 |

| isomer | energy |
|---|---|
| CN1CCN(C)C1=O | 0.0 |
| CN(C)CCN=C=O | 21.8 |
| COC1=NCCN1C | 24.8 |
| C/N=C/CN(C)C=O | 25.0 |
| C=CN(C)/C(O)=N/C | 34.6 |
| CN1CCN2CC12O | 50.1 |
| CN1[CH-]C[NH+](C)C1=O | 73.5 |